Computed reactions, easiest found (gas phase, electronic energies; reactants and products apart)

From COC1(C)NCOC1=O
  C=NC(C)(OC)C(=O)O   Ea = 35.8 ± 0.6 kcal/mol   ΔE 6.0 ± 0.6 kcal/mol
  C=C1NCOC1=O.CO   Ea = 60.6 ± 0.6 kcal/mol   ΔE 18.7 ± 0.6 kcal/mol
  C=O.CC1=C(O)OCN1   Ea = 65.1 ± 0.6 kcal/mol   ΔE 39.3 ± 0.7 kcal/mol
  C[C@]12NCO[C@@]1(O)CO2   Ea = 84.3 ± 0.6 kcal/mol   ΔE 15.8 ± 0.6 kcal/mol
  C.COC1=NCOC1=O   Ea = 98.9 ± 0.6 kcal/mol   ΔE 4.8 ± 0.6 kcal/mol

From CC(C)=C(C)N1CC1C
  C=CC/N=C(\C)C(C)C   Ea = 41.6 ± 0.6 kcal/mol   ΔE -11.8 ± 0.6 kcal/mol
  CC(C)=NC(C)=C(C)C   Ea = 61.2 ± 2.1 kcal/mol   ΔE -21.4 ± 0.6 kcal/mol

From CC/N=C(\N)CSC
  C=C(N)NCC.C=S   Ea = 43.2 ± 0.6 kcal/mol   ΔE 36.4 ± 0.6 kcal/mol
  CCN/C(N)=C/SC   Ea = 62.2 ± 0.6 kcal/mol   ΔE 7.2 ± 0.6 kcal/mol
  C/C=N\C(=N)CSC.[H][H]   Ea = 67.2 ± 0.6 kcal/mol   ΔE 37.3 ± 0.6 kcal/mol
  C.C=NC(=N)CSC   Ea = 67.7 ± 0.6 kcal/mol   ΔE 25.4 ± 0.6 kcal/mol
  CCN=C=N.CSC   Ea = 102.5 ± 0.6 kcal/mol   ΔE 25.1 ± 0.6 kcal/mol

From C=C1NOCO1.ClC#CC1NN1
  Cl/[C-]=C(\CC1=NOCO1)C1N[NH2+]1   Ea = 23.1 ± 1.0 kcal/mol   ΔE -12.9 ± 0.8 kcal/mol
  Cl/C=C(/CC1=NOCO1)C1NN1   Ea = 23.8 ± 0.8 kcal/mol   ΔE -63.9 ± 0.9 kcal/mol
  CC1=NOCO1.ClC#CC1NN1   Ea = 38.0 ± 0.8 kcal/mol   ΔE -20.4 ± 0.8 kcal/mol
  CC1(C(Cl)=C=C2NN2)NOCO1   Ea = 45.6 ± 0.8 kcal/mol   ΔE -24.1 ± 0.9 kcal/mol

From C=CC(P)C#N.NCC(=O)CCl
  C=CC(P)=C=NC(O)(CN)CCl   Ea = 30.7 ± 0.8 kcal/mol   ΔE 1.0 ± 0.8 kcal/mol
  N#CC(P)CC[NH2+]/C=C(\[O-])CCl   Ea = 33.9 ± 0.8 kcal/mol   ΔE 2.5 ± 0.8 kcal/mol
  N#C/C(P)=C\COC(CN)CCl   Ea = 46.0 ± 0.8 kcal/mol   ΔE -4.2 ± 0.8 kcal/mol
  N#CC(P)CCNCC(=O)CCl   Ea = 51.1 ± 0.8 kcal/mol   ΔE -17.5 ± 0.8 kcal/mol
  C[C@H](NCC(=O)CCl)[C@@H](P)C#N   Ea = 52.1 ± 0.8 kcal/mol   ΔE -20.7 ± 0.8 kcal/mol

From CCO/C(C)=N/C(C)(C)CC
  C=C.CCC(C)(C)NC(C)=O   Ea = 49.3 ± 0.8 kcal/mol   ΔE 1.5 ± 0.8 kcal/mol
  C=C.CCOC(C)N=C(C)C   Ea = 67.2 ± 0.8 kcal/mol   ΔE 33.0 ± 0.8 kcal/mol
  C=C.CCC(C)(C)/N=C(\C)O   Ea = 72.7 ± 0.8 kcal/mol   ΔE 17.4 ± 0.8 kcal/mol
  C=C(N=C(C)C)OCC.CC   Ea = 78.6 ± 0.8 kcal/mol   ΔE 25.6 ± 0.8 kcal/mol
  C=C(C)/N=C(\C)OCC.CC   Ea = 109.1 ± 0.8 kcal/mol   ΔE 16.7 ± 0.8 kcal/mol

From CC1=C(N[SiH3])N(N)[SiH2]C1=O
  CC(=C=O)/C(=N\[SiH2]N)N[SiH3]   Ea = 45.8 ± 2.2 kcal/mol   ΔE -32.1 ± 0.7 kcal/mol
  CC1C(=O)[SiH2]N(N)/C1=N\[SiH3]   Ea = 66.3 ± 0.7 kcal/mol   ΔE 6.0 ± 0.7 kcal/mol
  Cc1c(O)[siH]n(N)c1N[SiH3]   Ea = 71.2 ± 0.7 kcal/mol   ΔE 16.4 ± 0.7 kcal/mol
  C=C1C(=N)N(N)[SiH2]C1=O.[SiH4]   Ea = 75.6 ± 0.8 kcal/mol   ΔE 44.1 ± 0.7 kcal/mol

From CO[C@](C)(O)[C@@H](C)F
  CC(=O)C(C)F.CO   Ea = 43.9 ± 0.6 kcal/mol   ΔE 12.6 ± 0.6 kcal/mol
  C.COC(=O)C(C)F   Ea = 81.1 ± 0.6 kcal/mol   ΔE -0.3 ± 0.6 kcal/mol

From CO[C@]1(C[C@H](C)F)CS1
  CO/C(=C/S)CC(C)F   Ea = 43.0 ± 0.6 kcal/mol   ΔE -0.5 ± 0.6 kcal/mol

From N1=C2PON2O1.NC1C=CSS1
  NC1SSC2C1[PH](=O)C1=NON12   Ea = 10.1 ± 2.2 kcal/mol   ΔE -94.2 ± 0.9 kcal/mol

From C/[O+]=C/CC1CC1
  COC1C[CH+]CC1   Ea = 19.8 ± 0.3 kcal/mol   ΔE 4.2 ± 0.3 kcal/mol
  COC[CH+]C1CC1   Ea = 25.3 ± 0.3 kcal/mol   ΔE 11.1 ± 0.3 kcal/mol
  C=C([CH2+])CCOC   Ea = 42.5 ± 0.3 kcal/mol   ΔE 18.6 ± 0.3 kcal/mol
  C/[O+]=C(/C)C1CC1   Ea = 50.3 ± 0.3 kcal/mol   ΔE -18.7 ± 0.3 kcal/mol

From C=CCCC(O)=S
  C=CCCC(=O)S   Ea = 29.2 ± 0.5 kcal/mol   ΔE -2.4 ± 0.5 kcal/mol
  C=CCSC(=C)O   Ea = 39.1 ± 0.5 kcal/mol   ΔE 16.2 ± 0.5 kcal/mol
  O=C1CCCCS1   Ea = 51.1 ± 0.5 kcal/mol   ΔE -20.3 ± 0.5 kcal/mol
  CC1CCC(=S)O1   Ea = 51.8 ± 0.5 kcal/mol   ΔE -12.2 ± 0.5 kcal/mol
  OC1CCC(=S)C1   Ea = 59.7 ± 0.5 kcal/mol   ΔE -4.8 ± 0.5 kcal/mol
  OC1=CCCCS1   Ea = 62.4 ± 0.5 kcal/mol   ΔE -5.4 ± 0.5 kcal/mol
  OC1CC=CCS1   Ea = 67.2 ± 0.5 kcal/mol   ΔE -1.3 ± 0.5 kcal/mol